Isomers by computed energy, kcal/mol (electronic energies, gas phase; best shapes found; machine-learned potential)

C=C(N)C(F)CS < N/C(=C\F)CCS < N[C@H](CF)[C@H]1CS1 < N/C(=C/CS)CF < C=CC(N)(S)CF
0.0, 2.0 ± 0.5, 2.2 ± 0.5, 2.9 ± 0.5, 7.8 ± 0.5

---

CC(=C=CC(=N)O)C=O < C/C(C#CC(=N)O)=C/O < CC1=C=C=C(O)NC1O
0.0, 5.2 ± 0.6, 48.1 ± 0.6

---

NC(=O)C(=O)/C=C/CO < NC(=O)/C(O)=C/C1CO1 < N=C(O)C(=O)/C=C/CO < N=C1OC1(O)/C=C/CO
0.0, 15.3 ± 0.6, 15.5 ± 0.6, 45.6 ± 0.6

---

CC1CC(=O)CCO1 < CC1CC(O)=CCO1 < CC(C)OCC=C=O < C=CC/C(O)=C\CO
0.0, 10.3 ± 0.3, 25.3 ± 0.3, 28.3 ± 0.3

---

C=C1C(C)=NNC1CC < C=C1NNC(CC)C1=C < C=C1NN[C@H]2[C@@H](C)[C@@]12C < CCC1NNC2=C1CC2 < C=C1NN2[C@H](CC)[C@]12C
0.0, 16.8 ± 0.6, 24.3 ± 0.6, 41.5 ± 0.6, 45.0 ± 0.6

---

COC(O)/C=C/C(=O)C(F)F < CO/C(O)=C\C=C(/O)C(F)F < CO[C@H]1O[C@H]1CC(=O)C(F)F < CO[C@H]1O[C@@H]1CC(=O)C(F)F < CO[C@H]1O[C@H]1/C=C(\O)C(F)F < COC(O)C=C=C(O)C(F)F
0.0, 0.8 ± 0.8, 12.5 ± 0.8, 13.1 ± 0.8, 16.0 ± 0.8, 22.8 ± 0.8

---

C=C(F)/C(F)=N\S < C=C(F)/C(F)=[NH+]\[S-] < C/C(F)=C(/F)N=S < FC1=C(F)N(S)C1
0.0, 9.7 ± 0.5, 12.8 ± 2.1, 29.5 ± 0.5

---

C=C(C)CCBS < CC1(C)CC1BS < CC1(CBS)CC1
0.0, 1.1 ± 0.5, 6.1 ± 0.5

---

CC1CCSCC(=O)C1 < C=CC(C)CC(=O)CS < C=CC(C)C/C(O)=C\S
0.0, 17.0 ± 0.6, 27.3 ± 0.6

---

COCC(=O)CCC(=O)C(=O)OC < COCC(=O)/C=C/C(O)C(=O)OC < COCC(=O)/C=C/[C@]1(O)O[C@H]1OC
0.0, 11.4 ± 0.5, 42.0 ± 0.5